Lowest calculated barriers found (gas phase, electronic energies; products apart; machine-learned potential, ±0.5 kcal/mol)

**C=CC(CC)(OCO)C(C)=O**

| product | reaction energy (kcal/mol) | barrier (kcal/mol) |
|---|---|---|
| C=C[C@]1(CC)OCO[C@]1(C)O | -5.4 | 39.5 |
| C/C=C(\CC)C(C)=O.O=CO | -17.0 | 41.6 |
| C=CC(O)(CC)C(C)=O.C=O | +11.4 | 47.9 |
| CC[C@]1(C(C)=O)OCO[C@@H]1C | -14.2 | 52.9 |
| C/C=C(\OCO)C(C)=O.C=C | +20.7 | 56.1 |
| CCC1(C(C)=O)CCOCO1 | -14.3 | 67.5 |
| C=CC(CC)(OCO)C(=C)O | +12.8 | 71.6 |
| C#C.CC/C(OCO)=C(\C)O | +48.0 | 76.8 |
| C=C=C(CC)C(C)=O.OCO | +19.5 | 78.8 |